Calculated reactions, lowest barriers found (electronic energies, gas phase; products apart; closed-shell steps only; machine-learned potential)

product, reaction energy, barrier (kJ/mol)

# C[C@]1(C=S)C[C@@H](CS)O1
C[C@]12C[C@H](O)CS[C@H]1S2	-112 ± 3	139 ± 3
CC1=CSOC(CS)C1	-42 ± 3	211 ± 9
C=C(C)C=S.O=CCS	25 ± 3	214 ± 9
C[C@]1(C=S)C[C@@H](S)CO1	-55 ± 3	265 ± 3
CC(O)(C=S)C/C=C/S	-33 ± 3	272 ± 3
CC(=C=S)CC(O)CS	-20 ± 3	284 ± 3
# CS(=O)(=O)COCCC(=O)O
CS1(=O)=COCCC(O)(O)O1	243 ± 3	247 ± 3
C=S(=O)(O)COCCC(=O)O	196 ± 3	267 ± 3
CS(=O)(O)=COCCC(=O)O	214 ± 3	305 ± 3
CS(=O)(=O)COCC=C=O.O	171 ± 3	315 ± 3
CCOCS(C)(=O)=O.O=C=O	-19 ± 3	321 ± 3
CS(=O)(=O)COCC=C(O)O	108 ± 3	330 ± 3
CS1(=O)(O)COC1CC(=O)O	231 ± 3	351 ± 3
C=S(C)(=O)O.O=CCC(=O)O	211 ± 3	376 ± 3